Computed reactions, easiest found (gas phase, no zero-point energy; relative to separate molecules; closed-shell steps only; ±0.8 kcal/mol)

From N#CC12[CH-][S+]1N2.O=C1CCN1F

| product | barrier (kcal/mol) | reaction energy (kcal/mol) | kind |
|---|---|---|---|
| CCN(F)C(=O)N1SC=C1C#N | 68 | -29 |  |